Calculated start, saddle point and product (gas phase, no zero-point energy; machine-learned potential, ±0.6 kcal/mol)

CCOC(Cl)OC → CCCl.COC=O

Start (Å)
C 1.10 -2.44 0.73
C 1.28 -1.16 -0.04
O -0.01 -0.68 -0.46
C -0.28 0.60 -0.13
Cl -0.48 0.74 1.74
O -1.42 0.95 -0.75
C -1.73 2.34 -0.63
H 2.07 -2.84 1.01
H 0.52 -2.26 1.63
H 0.58 -3.18 0.13
H 1.76 -0.40 0.57
H 1.87 -1.31 -0.94
H 0.55 1.29 -0.31
H -0.91 2.95 -1.01
H -2.62 2.50 -1.23
H -1.92 2.60 0.41

Saddle point (Å), 54.2 kcal/mol above the start
C 1.05 -2.29 1.03
C 1.69 -1.11 0.48
O 0.03 -0.68 -0.96
C -0.35 0.47 -0.90
Cl 0.18 0.80 1.79
O -1.60 0.80 -1.12
C -1.92 2.17 -0.82
H 1.90 -2.91 1.37
H 0.44 -2.05 1.90
H 0.50 -2.86 0.29
H 2.04 -0.34 1.15
H 2.10 -1.14 -0.52
H 0.33 1.31 -0.70
H -1.18 2.84 -1.27
H -2.89 2.35 -1.26
H -1.94 2.30 0.26

Product (Å), -9.7 kcal/mol from the start
C 0.43 -1.54 1.54
C 1.57 -0.57 1.32
O 0.84 -0.72 -1.85
C 0.15 0.24 -1.70
Cl 0.97 1.13 1.32
O -1.13 0.15 -1.32
C -1.81 1.38 -1.04
H 0.83 -2.55 1.56
H -0.07 -1.34 2.49
H -0.29 -1.47 0.73
H 2.31 -0.62 2.11
H 2.04 -0.72 0.36
H 0.49 1.28 -1.86
H -1.26 2.23 -1.45
H -2.79 1.32 -1.51
H -1.91 1.49 0.03

Bond lengths, start to saddle to product (Å; atoms in order): C2–O3 1.44, 2.24, 3.26; C4–Cl5 1.88, 2.75, 3.25; C2–Cl5 3.14, 2.76, 1.80


CC(C)(C)C(=O)CC(=O)Cl → CC(C)(C)C(=O)C=C=O.Cl (loss of hydrogen chloride)

Start (Å)
O 3.20 -0.06 2.19
C 2.29 -0.77 1.97
C 1.47 -0.80 0.70
C 0.22 0.07 0.86
O -0.05 0.56 1.93
Cl 1.74 -1.97 3.17
C -0.62 0.30 -0.39
C -1.96 0.91 0.02
C -0.86 -1.01 -1.14
C 0.13 1.29 -1.29
H 1.18 -1.82 0.47
H 2.09 -0.41 -0.11
H -2.51 0.24 0.67
H -1.81 1.84 0.57
H -2.56 1.11 -0.86
H -1.36 -1.75 -0.51
H 0.07 -1.44 -1.51
H -1.50 -0.82 -2.00
H 1.07 0.86 -1.66
H 0.35 2.21 -0.76
H -0.48 1.53 -2.15

Saddle point (Å), 42.3 kcal/mol above the start
O 2.83 -0.32 2.89
C 2.24 -0.52 1.96
C 1.45 -0.64 0.79
C 0.27 0.33 0.86
O 0.06 0.95 1.87
Cl 1.53 -3.25 1.99
C -0.58 0.41 -0.40
C -1.94 0.99 -0.02
C -0.75 -0.98 -1.02
C 0.14 1.34 -1.38
H 1.14 -1.77 0.97
H 2.08 -0.61 -0.09
H -2.46 0.34 0.68
H -1.83 1.97 0.45
H -2.55 1.09 -0.92
H -1.18 -1.69 -0.31
H 0.19 -1.39 -1.39
H -1.43 -0.90 -1.87
H 1.12 0.96 -1.66
H 0.26 2.34 -0.95
H -0.46 1.43 -2.28

Product (Å), 16.6 kcal/mol from the start
O 3.10 -0.06 2.77
C 2.44 -0.12 1.83
C 1.66 -0.18 0.76
C 0.30 0.39 0.90
O -0.09 0.81 1.97
Cl 0.78 -3.64 1.47
C -0.55 0.43 -0.37
C -1.92 1.00 -0.02
C -0.71 -0.99 -0.93
C 0.14 1.33 -1.40
H 1.05 -2.39 1.35
H 2.08 -0.55 -0.16
H -2.43 0.37 0.72
H -1.84 2.00 0.40
H -2.54 1.04 -0.92
H -1.17 -1.65 -0.20
H 0.25 -1.42 -1.23
H -1.35 -0.96 -1.81
H 1.12 0.95 -1.68
H 0.26 2.34 -1.01
H -0.48 1.38 -2.30

Changing bonds at start, saddle and product (Å; atoms numbered as listed): C2–Cl6 1.78, 2.82, 3.91; C3–H11 1.09, 1.19, 2.36; Cl6–H11 2.76, 1.84, 1.28